Isomers by computed energy, kcal/mol (gas phase, electronic energies; best shapes found; from a machine-learned potential, ±0.6 kcal/mol)

CS(=O)(=O)C1CCCCC1  0.0
C=S(=O)(O)C1CCCCC1  45.8
CS(=O)(O)=C1CCCCC1  51.5
CS1(=O)(O)C2CCC1CC2  58.5
CS12(=O)CCCCC1CO2  66.5
C=CCCCC=S(C)(=O)O  71.0

CC1CCNSC1=O  0.0
CC(CC=N)C(O)=S  3.3
CC1=C(O)SNCC1  13.2
CC(=C=O)CCNS  29.8

C/C(N)=C(/C)C(=N)O  0.0
CC(=C=O)C(C)(N)N  14.4
CC1=C(O)NC1(C)N  25.8

N#CCC1CCCCC1  0.0
N=C=CC1CCCCC1  27.9
C1=NC1C1CCCCC1  45.5
[C]1C[C@H]2CC[C@H](CC2)N1  48.4
[C]1CC2(CCCCC2)N1  60.8